Computed reactions, easiest found (electronic energies, gas phase; products apart, ions in contact; closed-shell steps only; machine-learned potential)

[BH3-]C1C=C[NH+]=C1CC(C)=O

| product | barrier (kcal/mol) | reaction energy (kcal/mol) | kind |
|---|---|---|---|
| B.CC(=O)CC1C=CC=N1 | 56 ± 1 | +30 ± 1 |  |

NC=C=C([SiH3])CN

| product | barrier (kcal/mol) | reaction energy (kcal/mol) | kind |
|---|---|---|---|
| C=N.NCC#C[SiH3] | 49 ± 1 | +19 ± 1 |  |
| N=C/C=C(\[SiH3])CN | 54 ± 1 | -15 ± 1 | [1,3] hydrogen shift |
| NCC1=C(CN)[SiH2]1 | 57 ± 1 | +2 ± 1 |  |

COC(N)([O-])CC(F)(F)F

| product | barrier (kcal/mol) | reaction energy (kcal/mol) | kind |
|---|---|---|---|
| COC(N)=O.[CH2-]C(F)(F)F | 20 ± 1 | +3 ± 1 | dissociation |
| COC(=O)CN.F[C-](F)F | 65 ± 1 | +23 ± 1 |  |
| COC(N)([O-])C=C(F)F.F | 69 ± 1 | +28 ± 1 | loss of hydrogen fluoride |
| CN.O=C([O-])CC(F)(F)F | 82 ± 1 | -29 ± 1 | loss of methylamine |

CCC(C)(Br)/C(=N/C)[SiH2]N

| product | barrier (kcal/mol) | reaction energy (kcal/mol) | kind |
|---|---|---|---|
| Br.C=C(CC)/C(=N/C)[SiH2]N | 41 ± 1 | +23 ± 1 | loss of hydrogen bromide |
| Br.C/C=C(C)/C(=N/C)[SiH2]N | 45 ± 1 | +21 ± 1 | loss of hydrogen bromide |
| CCC(C)=C=NC.N[SiH2]Br | 47 ± 1 | -1 ± 1 |  |
| Br.C=N/C([SiH2]N)=C(\C)CC | 48 ± 1 | +21 ± 1 | loss of hydrogen bromide |
| CC[C@](C)(Br)[C@]1(NC)N[SiH2]1 | 80 ± 1 | +34 ± 1 |  |
| CC[C@](C)(Br)[C@@]1(NC)N[SiH2]1 | 82 ± 1 | +31 ± 1 |  |

CC(=O)C1=C(F)OCCCC1

| product | barrier (kcal/mol) | reaction energy (kcal/mol) | kind |
|---|---|---|---|
| CC(=O)C1(C(=O)F)CCCC1 | 59 ± 2 | -26 ± 1 | [1,3] shift of a group |
| C=C=O.FC1=CCCCCO1 | 80 ± 1 | +32 ± 1 | loss of ketene |
| FC1OCCCC/C1=C1/CO1 | 82 ± 1 | +39 ± 1 |  |
| C/C(O)=C1/CCC[C@H]2O[C@@]12F | 98 ± 1 | +11 ± 1 |  |

SCO[C@]12C=N[C@H](CC1)O2

| product | barrier (kcal/mol) | reaction energy (kcal/mol) | kind |
|---|---|---|---|
| C=S.O[C@]12C=N[C@H](CC1)O2 | 45 ± 1 | +18 ± 1 |  |
| O=C(OCS)C1CCC=N1 | 48 ± 1 | -23 ± 1 |  |
| C1O[C@@]23CC[C@@H](N[C@@H]2S1)O3 | 54 ± 1 | -16 ± 1 |  |
| SCOC1=CN2OC2CC1 | 62 ± 2 | +49 ± 1 | [1,3] shift of a group |
| C1O[C@]23CC[C@H](O2)N(C3)S1 | 67 ± 2 | +42 ± 1 |  |
| OC1CC=C(OCS)C=N1 | 71 ± 1 | +2 ± 1 |  |
| CCC1N=C=C(OCS)O1 | 91 ± 1 | +48 ± 1 |  |

C=N[C@H](OC)[C@@H](C)C#N

| product | barrier (kcal/mol) | reaction energy (kcal/mol) | kind |
|---|---|---|---|
| C/N=C/C(C)C#N.C=O | 46 ± 1 | +12 ± 1 | loss of formaldehyde |
| COC1=NCN=CC1C | 81 ± 2 | -13 ± 1 |  |
| COC1=NCC(=N)C1C | 87 ± 2 | -16 ± 1 |  |

C=CC(F)C#CC(=C)O

| product | barrier (kcal/mol) | reaction energy (kcal/mol) | kind |
|---|---|---|---|
| OC1=C=C2[C@H](F)[C@H]2CC1 | 48 ± 1 | +26 ± 1 |  |
| C=CC(F)C#CC(C)=O | 60 ± 1 | -10 ± 1 | [1,3] hydrogen shift |
| O=C1C#CC(F)CCC1 | 69 ± 1 | -11 ± 1 |  |
| C=CC(F)/C=C1/OC1=C | 74 ± 1 | +15 ± 1 |  |
| C=C1C(=C=C(C)O)C1F | 84 ± 1 | +24 ± 1 |  |